Computed activation energies (electronic energies, gas phase; relative to separate molecules; ±0.6 kcal/mol)

product, barrier (kcal/mol)

**CC(=O)C(N)(O)Cl**
CC(=O)C(N)=O.Cl	7.8  (loss of hydrogen chloride)
CC(=O)C(=N)O.Cl	12.2  (loss of hydrogen chloride)
CC(=O)C([NH3+])=O.[Cl-]	34.9  (loss of chloride)
CC(=O)C(=N)Cl.O	63.8  (loss of water)

**C=CCCC(=O)Cl.C=P**
CPC/C=C/CC(=O)Cl	15.3  (addition)
C=CCCC(=O)CPCl	24.8
C=CC/C=C(\Cl)OPC	25.9  (addition)
C=CC/C=C(/Cl)OPC	26.2  (addition)
C=PC(C)CCC(=O)Cl	30.8  (addition)
C=CCCC(=O)PCCl	33.6
C=CCCC=O.C=PCl	39.0